Loss of butadiene: 5 computed examples (gas phase, no zero-point energy; products apart; closed-shell steps only; ±0.6 kcal/mol)

(reaction energy; kcal/mol)
- C=CC(S)OC/C=C\C → C=CC(O)S.C=CC=C: +12
- C=CC(C)N(N)C#N → C=CC=C.N=C=NN: +26
- C=CC(N)OC/C=C/C → C=CC(N)O.C=CC=C: +13
- C=CCOC(C)C=C → C=CC=C.C=CCO: +15
- C=CC(=C)P(NC)NC → C/N=P\NC.C=CC=C: +17